Computed reactions and their energies (electronic energies, gas phase; reactants and products apart; closed-shell steps only; from a machine-learned potential)

Reactant: C/C(Cl)=N/CN.CC1=NC1C=N
Product: C[C@@](Cl)(/N=C/N)[C@@]1(C)N[C@@H]1C=N
Reaction energy: -149 ± 4 kJ/mol

Reactant: C/C(Cl)=N/CN.CC1=NC1C=N
Product: C[C@H]1[C@@H](C=N)N1[C@](C)(Cl)/N=C/N
Reaction energy: -135 ± 4 kJ/mol

Reactant: C/C(Cl)=N/CN.CC1=NC1C=N
Product: CC1=N[C@H]1[C@H](N)NC/N=C(/C)Cl
Reaction energy: -67 ± 4 kJ/mol

Reactant: C/C(Cl)=N/CN.CC1=NC1C=N
Product: CC1=NC/1=C/NN(CN)C(C)Cl
Reaction energy: 86 ± 4 kJ/mol

* * *

Reactant: CO[C@H]1NC[C@@H]2O[C@@]1(C)O2
Product: COC(NCC=O)C(C)=O
Reaction energy: -55 ± 3 kJ/mol

Reactant: CO[C@H]1NC[C@@H]2O[C@@]1(C)O2
Product: CO.C[C@@]12C=NC[C@@H](O1)O2
Reaction energy: 75 ± 3 kJ/mol

* * *

Reactant: C=C/C=C/C(=[NH2+])OC(C)=O
Product: C=CC1C=C(N)OC(C)=[O+]1
Reaction energy: 107 ± 3 kJ/mol

Reactant: C=C/C=C/C(=[NH2+])OC(C)=O
Product: C=C/C=C/C(=O)[NH2+]C(C)=O
Reaction energy: 97 ± 3 kJ/mol

Reactant: C=C/C=C/C(=[NH2+])OC(C)=O
Product: C=CC=C=C(N)OC(C)=[OH+]
Reaction energy: 197 ± 3 kJ/mol

Reactant: C=C/C=C/C(=[NH2+])OC(C)=O
Product: C/C=[O+]/CC=C=CC(N)=O
Reaction energy: 168 ± 3 kJ/mol

Reactant: C=C/C=C/C(=[NH2+])OC(C)=O
Product: C/C=C\C1CC(=O)OC1=[NH2+]
Reaction energy: -20 ± 3 kJ/mol

Reactant: C=C/C=C/C(=[NH2+])OC(C)=O
Product: C=C/C=C/C(=[NH2+])OC(=C)O
Reaction energy: 104 ± 3 kJ/mol

* * *

Reactant: C#CC1N=CCC(=N)O1
Product: O=C1C/C=N\C=C=CN1
Reaction energy: -45 ± 3 kJ/mol

Reactant: C#CC1N=CCC(=N)O1
Product: C#C/C=N/C=C.N=C=O
Reaction energy: 31 ± 3 kJ/mol

Reactant: C#CC1N=CCC(=N)O1
Product: C#C.N=c1ccnco1
Reaction energy: 38 ± 3 kJ/mol

Reactant: C#CC1N=CCC(=N)O1
Product: C#CC(O)/N=C\C=C=N
Reaction energy: 99 ± 3 kJ/mol

Reactant: C#CC1N=CCC(=N)O1
Product: C#CC1N=CC=C(N)O1
Reaction energy: -15 ± 3 kJ/mol

Reactant: C#CC1N=CCC(=N)O1
Product: N=C1CC=NC2C=C2O1
Reaction energy: 102 ± 3 kJ/mol

* * *

Reactant: C#CSNC.COC(O)(O)Br
Product: CNS/C=C/OC(O)(Br)OC
Reaction energy: -112 ± 3 kJ/mol

* * *

Reactant: N=CCPCO.O=CC(O)CO
Product: OCP/C=C/N[C@H](O)[C@@H](O)CO
Reaction energy: -58 ± 4 kJ/mol

Reactant: N=CCPCO.O=CC(O)CO
Product: N=CCP(CO)[C@H](O)[C@H](O)CO
Reaction energy: -56 ± 4 kJ/mol

* * *

Reactant: N=C=C1CCN1N
Product: N=NCCC#CN
Reaction energy: -20 ± 2 kJ/mol

Reactant: N=C=C1CCN1N
Product: NN1CCC12C=N2
Reaction energy: 32 ± 2 kJ/mol

* * *

Reactant: C/C=C(\Cl)C#CO
Product: CC=C=C=C=O.Cl
Reaction energy: 21 ± 2 kJ/mol

Reactant: C/C=C(\Cl)C#CO
Product: C/C=C(\Cl)C=C=O
Reaction energy: -134 ± 2 kJ/mol

* * *

Reactant: C=C(O)/C(CS)=C(/Br)CF
Product: OC1=C(CS)C(Br)(CF)C1
Reaction energy: -16 ± 3 kJ/mol

Reactant: C=C(O)/C(CS)=C(/Br)CF
Product: CC1(O)SC/C1=C(\Br)CF
Reaction energy: -25 ± 3 kJ/mol

Reactant: C=C(O)/C(CS)=C(/Br)CF
Product: C/C(O)=C(CS)\C(Br)=C\F
Reaction energy: -19 ± 3 kJ/mol

Reactant: C=C(O)/C(CS)=C(/Br)CF
Product: C=S.CC(O)=C=C(Br)CF
Reaction energy: 164 ± 3 kJ/mol

Reactant: C=C(O)/C(CS)=C(/Br)CF
Product: C=C(O)[C@]1([C@@H](Br)CF)CS1
Reaction energy: -12 ± 3 kJ/mol

Reactant: C=C(O)/C(CS)=C(/Br)CF
Product: CC(=O)/C(CS)=C(/Br)CF
Reaction energy: -38 ± 3 kJ/mol

* * *

Reactant: CC(C)=C1C=COCC1
Product: C=C.CC(C)=C=CC=O
Reaction energy: 175 ± 2 kJ/mol

Reactant: CC(C)=C1C=COCC1
Product: C=CC(CC=O)=C(C)C
Reaction energy: 31 ± 2 kJ/mol

Reactant: CC(C)=C1C=COCC1
Product: C=C(C)C1=CCOCC1
Reaction energy: 21 ± 2 kJ/mol

* * *

Reactant: CC(C)(N)C1=CCN1Cl
Product: C=C/C(=N/Cl)C(C)(C)N
Reaction energy: -55 ± 3 kJ/mol

Reactant: CC(C)(N)C1=CCN1Cl
Product: CC(C)(N)C1=NCC1Cl
Reaction energy: -132 ± 3 kJ/mol

Reactant: CC(C)(N)C1=CCN1Cl
Product: CC(C)(N)C1=CC=N1.Cl
Reaction energy: 92 ± 3 kJ/mol

Reactant: CC(C)(N)C1=CCN1Cl
Product: CC(C)(N)C1=CN1CCl
Reaction energy: 80 ± 3 kJ/mol

Reactant: CC(C)(N)C1=CCN1Cl
Product: CC1(C)NC12CCN2Cl
Reaction energy: 21 ± 3 kJ/mol

* * *

Reactant: NOC1=CC1=O
Product: NC(=O)C=C=O
Reaction energy: -391 ± 2 kJ/mol

Reactant: NOC1=CC1=O
Product: C#CON.[C-]#[O+]
Reaction energy: 24 ± 2 kJ/mol